Substituent effects on [R][SiH2]Cl with cyclopentadiene (addition), calculated (gas phase, no zero-point energy; relative to separate molecules; lowest routes found; from a machine-learned potential)

R = trifluoromethoxy: C1=CCC=C1.FC(F)(F)O[SiH2]Cl → FC(F)(F)O[Si@H](Cl)[C@H]1C=CCC1

barrier, reaction energy (kcal/mol)
- trifluoromethoxy  24.1 ± 0.9  -30.9 ± 0.8
- propargyl  27.6 ± 0.7  -28.1 ± 0.7
- allyl  26.7 ± 0.7  -28.1 ± 0.7
- fluoro  25.9 ± 0.6  -29.1 ± 0.6
- hydroxymethyl  26.1 ± 0.6  -29.2 ± 0.6
- 4-fluorophenyl  23.8 ± 1.0  -28.2 ± 1.0
- 4-pyridyl  23.5 ± 1.0  -29.1 ± 0.9
- H  25.1 ± 0.6  -27.9 ± 0.5
- bromo  24.3 ± 0.6  -29.8 ± 0.6
- methoxycarbonyl  24.1 ± 0.8  -29.2 ± 0.8
- benzyl  27.3 ± 1.0  -28.5 ± 1.0